Computed reactions, easiest found (electronic energies, gas phase; closed-shell steps only; machine-learned potential)

reaction, reaction energy, barrier (kcal/mol)
C=C1C(F)=C2O[C@H](C)[C@@H]12 >> C=C(/C=C/C)C(F)=C=O  -46 ± 1  14 ± 1
C=C1C(F)=C2O[C@H](C)[C@@H]12 >> C=C=C(F)C1=CC(C)O1  -20 ± 1  26 ± 1
C=C1C(F)=C2O[C@H](C)[C@@H]12 >> CC1=C(F)C2=C1C(C)O2  27 ± 1  84 ± 1
C[C@H]1O[C@H]1[C@H](Br)[C@H](C)F >> CC(=O)C[C@H](Br)[C@H](C)F  -27 ± 1  62 ± 2
C[C@H]1O[C@H]1[C@H](Br)[C@H](C)F >> CCC(=O)[C@H](Br)[C@H](C)F  -23 ± 1  69 ± 2